Isomers, calculated energies in kcal/mol (electronic energies, gas phase; best shapes found)

| isomer | energy |
|---|---|
| C[C@H]1[C@H](C)CS[C@H]1C | 0 |
| C[C@H]1[C@@H](C)CS[C@H]1C | 1 ± 1 |
| CC[C@]1(C)SC[C@H]1C | 14 ± 1 |
| C/C=C(/C)C(C)CS | 18 ± 1 |
| CC[C@]1(C)C[C@@H]1CS | 26 ± 1 |

| isomer | energy |
|---|---|
| O=CC/C=C/OC(F)(F)F | 0 |
| C#CC(CO)OC(F)(F)F | 24 ± 1 |
| OCC=C=COC(F)(F)F | 26 ± 1 |

| isomer | energy |
|---|---|
| FC(F)(F)c1ccc(C=C=C[SiH3])cc1 | 0 |
| FC(F)(F)c1ccc(/C=C/C=[SiH2])cc1 | 5 ± 1 |
| FC(F)(F)C1=CC=C2[C@H]3[C@@H]1/C(=C\[SiH3])[C@@H]23 | 77 ± 1 |

| isomer | energy |
|---|---|
| C[C@H]1OP[C@@H](N)[C@@]1(C)Cl | 0 |
| C=C[C@](C)(Cl)[C@H](N)PO | 10 ± 1 |
| C[C@@H](O)[C@](C)(Cl)C(N)=P | 18 ± 1 |
| C[C@@H](OP)[C@](C)(Cl)C=N | 18 ± 1 |
| C[C@H]1O[P-][C@@H]([NH3+])[C@@]1(C)Cl | 40 ± 1 |

| isomer | energy |
|---|---|
| C/C(C=O)=C\Br | 0 |
| COC=C=CBr | 38 ± 1 |
| C#CC(Br)OC | 40 ± 1 |
| C=[O+][CH-]/C=C\Br | 64 ± 2 |

| isomer | energy |
|---|---|
| C/C=C1\C=CSS1 | 0 |
| C=CC1=CCSS1 | 4 ± 1 |
| C1=CC2(CC2)SS1 | 14 ± 1 |
| CC1S/C1=C\C=S | 22 ± 1 |
| C/C=C1/SC1C=S | 27 ± 1 |
| C[C@H]1C(=S)[C@@H]1C=S | 38 ± 1 |
| C[C@H]1C2=C[C@@H]1SS2 | 77 ± 1 |

| isomer | energy |
|---|---|
| CC1SC=C(C=S)S1 | 0 |
| C[C@H]1SC2=CS[C@H]2S1 | 14 ± 1 |
| C=CSC1SCC1=S | 24 ± 1 |

| isomer | energy |
|---|---|
| C=NC1(C)NC(CC)=C1O | 0 |
| C=NC(C)(N)C(O)=C=CC | 2 ± 1 |
| C/C(N)=N\CC(C)C#CO | 2 ± 1 |

| isomer | energy |
|---|---|
| C=CC(O)C(=S)NC#N | 0 |
| C[C@@H]1O[C@H]1/C(S)=N\C#N | 10 ± 1 |
| C=CN=C=N/C(S)=C\O | 13 ± 1 |
| C[C@H]1N=C=NC(=S)[C@@H]1O | 22 ± 1 |
| CC(C=O)/N=C1N=C/1S | 33 ± 1 |

| isomer | energy |
|---|---|
| C[C@H]1OC[C@H](NN)O1 | 0 |
| NNC1COCCO1 | 8 ± 1 |
| NNCC1OCCO1 | 11 ± 1 |
| N/N=C/COCCO | 14 ± 1 |
| C=COCC(O)NN | 16 ± 1 |
| C=COC(CO)NN | 17 ± 1 |
| COCCO/C=N\N | 17 ± 1 |
| COCCO/C=N/N | 19 ± 1 |
| NN/C=C/OCCO | 26 ± 1 |
| [O-]C1COCC[NH2+]N1 | 53 ± 1 |
| N[NH2+][C-]1COCCO1 | 70 ± 1 |